Computed reactions and their energies (gas phase, no zero-point energy; ±0.7 kcal/mol)

CO[C@:1]1(C=[C:2]=S)CC[C@H:3]1[CH3:4] → CO/[C:1](=C/[CH:2]=S)CC[CH:3]=[CH2:4] (rearrangement): broken C1–C3, C4–H5; formed C2–H5; energy change -11 kcal/mol

CO[C@:1]1(C=[C:2]=S)CC[C@H:3]1[CH3:4] → CO/[C:1](=C\[CH:2]=S)CC[CH:3]=[CH2:4] (rearrangement): broken C1–C3, C4–H5; formed C2–H5; energy change -6 kcal/mol